Calculated reactions, lowest barriers found (gas phase, electronic energies; reactants and products apart; closed-shell steps only; from a machine-learned potential)

{"reactant": "CC1=C(O)NC(N)[SiH2]1", "reactions_kj_mol": [{"product": "CC1=C([O-])[NH2+]C(N)[SiH2]1", "reaction_energy": 53, "barrier": 169, "error": 2, "type": "[1,3] hydrogen shift"}, {"product": "CC1=C(O)N=C[SiH2]1.N", "reaction_energy": 55, "barrier": 182, "error": 2, "type": "loss of ammonia"}, {"product": "C[C@@H]1[SiH2][C@@H](N)NC1=O", "reaction_energy": -75, "barrier": 218, "error": 2, "type": "[1,3] hydrogen shift"}, {"product": "C/C([SiH2]C=N)=C(/N)O", "reaction_energy": 34, "barrier": 260, "error": 2}, {"product": "CC1=C([OH2+])[N-]C(N)[SiH2]1", "reaction_energy": 296, "barrier": 308, "error": 2, "type": "[1,3] hydrogen shift"}, {"product": "C[C@@H]1[SiH2][C@@H](N)N=C1O", "reaction_energy": -28, "barrier": 319, "error": 2}]}
{"reactant": "C=C(P)C(F)=S.CPC1=C(Br)C1", "reactions_kj_mol": [{"product": "CP[C@@H]1C[C@@]1(Br)CC(=P)C(F)=S", "reaction_energy": -206, "barrier": 50, "error": 4, "type": "addition"}, {"product": "C=C(P)[C@@H](F)S[C@]1(PC)C=C1Br", "reaction_energy": -48, "barrier": 83, "error": 4, "type": "addition"}, {"product": "C=C(P)[C@@H](F)S[C@@]1(Br)C/C1=P/C", "reaction_energy": -120, "barrier": 85, "error": 4, "type": "addition"}, {"product": "C=C(P)[C@@](F)(S)[C@@]1(PC)C=C1Br", "reaction_energy": -48, "barrier": 87, "error": 4, "type": "addition"}, {"product": "C/P=C1/C[C@@]1(Br)C[C@@H](P)C(F)=S", "reaction_energy": -168, "barrier": 90, "error": 4, "type": "addition"}]}
{"reactant": "C=C(CN)C(=O)CCl", "reactions_kj_mol": [{"product": "C=C=C(O)CCl.C=N", "reaction_energy": 203, "barrier": 249, "error": 2}, {"product": "C=C(CN)/C(O)=C\\Cl", "reaction_energy": 31, "barrier": 273, "error": 2, "type": "[1,3] hydrogen shift"}]}
{"reactant": "CNCOC(C)=N", "reactions_kj_mol": [{"product": "C=NC.CC(N)=O", "reaction_energy": 14, "barrier": 144, "error": 2}, {"product": "CNCNC(C)=O", "reaction_energy": -56, "barrier": 192, "error": 2, "type": "[1,3] shift of a group"}, {"product": "C=O.CNC(C)=N", "reaction_energy": 68, "barrier": 226, "error": 2, "type": "loss of formaldehyde"}, {"product": "CC#N.CNCO", "reaction_energy": 48, "barrier": 273, "error": 2}, {"product": "CC1(N)CNCO1", "reaction_energy": -20, "barrier": 385, "error": 2}]}
{"reactant": "C=C[Si]1([SiH2]CSN)CN1", "reactions_kj_mol": [{"product": "C=C[Si]1(CN)NSC[SiH2]1", "reaction_energy": -131, "barrier": 117, "error": 3}, {"product": "C=C[Si-]([NH+]=C)[SiH2]CSN", "reaction_energy": 91, "barrier": 151, "error": 9, "type": "ring opening"}, {"product": "C=C[Si]1([SiH2]C=S)CN1.N", "reaction_energy": 74, "barrier": 232, "error": 3, "type": "loss of ammonia"}, {"product": "[CH]N[SiH](C=C)[SiH2]CSN", "reaction_energy": 114, "barrier": 247, "error": 3}]}
{"reactant": "CNC([SiH3])C=C=C(N)F", "reactions_kj_mol": [{"product": "C=N.N/C(F)=C\\C=C\\[SiH3]", "reaction_energy": -40, "barrier": 139, "error": 3}, {"product": "CN[C@@H]1[SiH2][C@@H]1/C=C(/N)F", "reaction_energy": -36, "barrier": 168, "error": 3}, {"product": "CNC([SiH3])C=C=C=N.F", "reaction_energy": 55, "barrier": 213, "error": 3, "type": "loss of hydrogen fluoride"}, {"product": "CN/C([SiH3])=C/[C-]=C(\\[NH3+])F", "reaction_energy": 186, "barrier": 228, "error": 3, "type": "[1,5] hydrogen shift"}]}
{"reactant": "CNN1COCC=C1C", "reactions_kj_mol": [{"product": "C=N.CC1=NCOCC1", "reaction_energy": -33, "barrier": 177, "error": 3}, {"product": "C=N.CC1=CCOCN1", "reaction_energy": -15, "barrier": 228, "error": 9}]}
{"reactant": "C=C(CC(N)=O)C(O)C=S", "reactions_kj_mol": [{"product": "C=C(CC(N)=O)C1(O)CS1", "reaction_energy": -23, "barrier": 154, "error": 3}, {"product": "C=C(CC(=N)O)C(O)C=S", "reaction_energy": 56, "barrier": 213, "error": 3, "type": "[1,3] hydrogen shift"}, {"product": "C=C(C)C(O)C=S.N=C=O", "reaction_energy": 66, "barrier": 268, "error": 3, "type": "loss of isocyanic acid"}, {"product": "C[C@@]1(CC(N)=O)O[C@@H]1C=S", "reaction_energy": 31, "barrier": 304, "error": 3}, {"product": "C=C(C=O)CC(N)=O.C=S", "reaction_energy": 65, "barrier": 312, "error": 9}]}